Calculated reaction energies (gas phase, no zero-point energy; products apart; closed-shell steps only; machine-learned potential, ±0.6 kcal/mol)

Reactions of C=C=C/N=C(\N)CC
1. C=C/C=N\C(=N)CC; ΔE -13 kcal/mol  ([1,5] hydrogen shift)


Reactions of C=C(C)[C@@](N)(P)[C@@H](C)[C@H](C)F
1. C=C(C)C(N)(P)/C(C)=C/C.F; ΔE 11 kcal/mol  (loss of hydrogen fluoride)
2. C[C@H](F)[C@H](C)[C@]1(N)PC1(C)C; ΔE -8 kcal/mol
3. C[C@H](F)[C@H](C)[C@@]1(P)NC1(C)C; ΔE 4 kcal/mol
4. C=C(C)C(N)=P.CCC(C)F; ΔE 5 kcal/mol
5. C=CC.C[C@H](F)[C@H](C)C(=N)P; ΔE 15 kcal/mol  (loss of propene)


Reactions of NCCOC1(Br)CC/C1=C\[SiH3]
1. Br.NCCOC1=C(C=[SiH2])CC1; ΔE 38 kcal/mol  (loss of hydrogen bromide)
2. NCC=O.[SiH3]CC1=C(Br)CC1; ΔE 10 kcal/mol
3. C=COC1(Br)CC/C1=C\[SiH3].N; ΔE 15 kcal/mol  (loss of ammonia)
4. NCCOC(Br)CCC#C[SiH3]; ΔE 1 kcal/mol


Reactions of CO[C@@H]1/C(=C\N)[C@H]1F
1. CO.N=CC1=CC1F; ΔE 21 kcal/mol  (loss of methanol)


Reactions of C=NO/C(CC)=C(/S)Br
1. C#N.CCC(=O)C(S)Br; ΔE -39 kcal/mol  (loss of hydrogen cyanide)
2. C=NO[C@@]1(CC)S[C@H]1Br; ΔE -2 kcal/mol
3. C=NOC(CC)C(=S)Br; ΔE -5 kcal/mol  ([1,3] hydrogen shift)
4. C.C=NOC(=C)C(=S)Br; ΔE 16 kcal/mol  (loss of methane)


Reactions of C=C(C(C)=O)C(=O)Cl
1. CC(=O)C(=C=O)CCl; ΔE 3 kcal/mol  ([1,3] shift of a group)
2. CC(=O)C1(Cl)CC1=O; ΔE 30 kcal/mol
3. C=C(Cl)C(C)=O.[C-]#[O+]; ΔE 10 kcal/mol  (loss of carbon monoxide)
4. C=C(O)C(=C)C(=O)Cl; ΔE 10 kcal/mol  ([1,3] hydrogen shift)
5. CC1(C(=O)Cl)CC1=O; ΔE 22 kcal/mol
6. O=C(Cl)C1CCC1=O; ΔE 3 kcal/mol
7. C=C(Cl)C(=O)C(C)=O; ΔE 11 kcal/mol


Reactions of NC1CN=C(Cl)C1
1. ClC1=NCC=C1.N; ΔE 11 kcal/mol  (loss of ammonia)
2. ClC1=NC=CC1.N; ΔE 13 kcal/mol  (loss of ammonia)
3. C=NC(Cl)CC=N; ΔE 18 kcal/mol
4. NC1C=[NH+][C-](Cl)C1; ΔE 39 kcal/mol  ([1,2] hydrogen shift)
5. Cl[C@@]12C[C@@H](CN1)N2; ΔE 26 kcal/mol
6. C=N/C(Cl)=C\CN; ΔE 22 kcal/mol
7. C/C(Cl)=N\CC=N; ΔE 15 kcal/mol


Reactions of CNC[Si]1(OC#CF)CS1
1. C[NH+]1C[Si]2(CS2)O/C1=[C-]/F; ΔE 7 kcal/mol  (ring closure (ring of 5))
2. CN/C=[Si](\CS)OC#CF; ΔE 39 kcal/mol
3. CNC[Si]1(OC#CF)[CH-][SH+]1; ΔE 53 kcal/mol  ([1,2] hydrogen shift)
4. CNC[SiH](C=S)OC#CF; ΔE 22 kcal/mol


Reactions of NC1=CC(Cl)N1
1. N=C(N)/C=C/Cl; ΔE -21 kcal/mol  (ring opening)
2. [NH-]C1=CC(Cl)[NH2+]1; ΔE 26 kcal/mol  ([1,3] hydrogen shift)
3. C#CN.N=CCl; ΔE 29 kcal/mol  (retro-[2+2] cycloaddition)


Reactions of CB/C(=C\C)C(=C=S)C=N
1. C/C=C1\BC1(C=N)C(C)=S; ΔE 22 kcal/mol


Reactions of COCC(F)CBr
1. CO/C=C/CBr.F; ΔE 9 kcal/mol  (loss of hydrogen fluoride)
2. Br.C=C(F)COC; ΔE 20 kcal/mol  (loss of hydrogen bromide)
3. COC/C=C/Br.F; ΔE 16 kcal/mol  (loss of hydrogen fluoride)
4. C=C(F)CBr.CO; ΔE 16 kcal/mol  (loss of methanol)
5. COCCC(F)Br; ΔE -1 kcal/mol
6. C.O=CC(F)CBr; ΔE 3 kcal/mol  (loss of methane)


Reactions of C/C(O)=C(/C)C(F)=S
1. CC1=C(F)SC1(C)O; ΔE 12 kcal/mol  (ring closure (ring of 4))
2. C=C(O)/C(C)=C(/F)S; ΔE 15 kcal/mol  ([1,5] hydrogen shift)
3. C=C(O)C(C)=C=S.F; ΔE 24 kcal/mol  (loss of hydrogen fluoride)
4. CC(=O)C(C)C(F)=S; ΔE -3 kcal/mol  ([1,3] hydrogen shift)
5. CC(=O)/C(C)=C(\F)S; ΔE 3 kcal/mol  ([1,5] hydrogen shift)
6. C[C@@]1(C(F)=S)C[C@H]1O; ΔE 16 kcal/mol